Computed reactions, easiest found (gas phase, electronic energies; relative to separate molecules; closed-shell steps only; ±0.8 kcal/mol)

**C=C1OC1C=O.CC(=O)/C=C/S**
* CC(=O)[C@H](C=S)[C@@]1(C)O[C@H]1C=O, barrier 28.0 kcal/mol; ΔE = -30.1 kcal/mol
* CC1=C[C@H](S)[C@@]2(CO1)O[C@@H]2C=O, barrier 29.9 kcal/mol; ΔE = -32.3 kcal/mol
* C=C1O[C@H]1[C@@H](O)S/C=C/C(C)=O, barrier 33.8 kcal/mol; ΔE = -14.6 kcal/mol
* C=C1O[C@H]1CO[C@@H](C=S)C(C)=O, barrier 39.3 kcal/mol; ΔE = -0.5 kcal/mol
* C=C1O[C@H]1[C@@H](O)OC(C)=C=CS, barrier 40.1 kcal/mol; ΔE = 13.6 kcal/mol
* C=C(/C=C/S)OC[C@H]1O[C@@H]1C=O, barrier 50.4 kcal/mol; ΔE = -10.9 kcal/mol

---

**C[C@H]1C(=S)[C@H](O)ON1C**
* CC(C(=S)C=O)N(C)O, barrier 43.8 kcal/mol; ΔE = 7.8 kcal/mol
* C=[N+]([O-])C(C)/C(S)=C/O, barrier 46.1 kcal/mol; ΔE = 7.6 kcal/mol
* CC(/C([S-])=C/O)=[N+](\C)O, barrier 57.4 kcal/mol; ΔE = 3.3 kcal/mol
* C=NC(C)C(=S)C(O)O, barrier 58.7 kcal/mol; ΔE = -25.0 kcal/mol
* CC1C(S)=C(O)ON1C, barrier 72.5 kcal/mol; ΔE = -2.9 kcal/mol

---

**BC1(O)C(=O)CCOC1=O**
* O=C1CCO[C@H]2OB[C@]12O, barrier 44.3 kcal/mol; ΔE = 3.5 kcal/mol